Lowest calculated barriers found (electronic energies, gas phase; products apart, ions in contact; closed-shell steps only)

From C#CCOCOCC(F)F

| product | barrier (kcal/mol) | reaction energy (kcal/mol) |
|---|---|---|
| C=C=C.O=COCC(F)F | 44.0 ± 0.7 | -15.2 ± 0.7 |
| C=C=COCC(F)F.C=O | 57.5 ± 0.8 | 11.6 ± 0.7 |
| C#CCOCO/C=C/F.F | 73.8 ± 0.7 | 22.4 ± 0.7 |
| C#CCOC.O=CC(F)F | 75.8 ± 0.7 | 15.6 ± 0.7 |
| FC(F)C/C=C1/COCO1 | 86.3 ± 0.7 | -41.0 ± 0.7 |
| C#CCOCOC(F)CF | 86.5 ± 0.7 | 0.3 ± 0.7 |


From OCOCOCc1ccco1

| product | barrier (kcal/mol) | reaction energy (kcal/mol) |
|---|---|---|
| C=C1CC=CO1.O=COCO | 52.0 ± 0.4 | 3.8 ± 0.4 |
| C=O.OCOCc1ccco1 | 52.4 ± 0.4 | 17.0 ± 0.4 |
| C=C1C=CC(OCOCO)O1 | 77.4 ± 2.0 | 7.1 ± 0.4 |
| OCOCO/C=C1\C=CCO1 | 85.8 ± 0.5 | 17.0 ± 0.4 |
| C=O.Cc1ccco1.O=CO | 86.0 ± 0.4 | 2.0 ± 0.4 |


From CS(=O)(=O)COCOCC1CO1

| product | barrier (kcal/mol) | reaction energy (kcal/mol) |
|---|---|---|
| CC(=O)COCOCS(C)(=O)=O | 62.1 ± 2.2 | -25.3 ± 0.8 |
| CS(=O)(=O)COCOCCC=O | 62.7 ± 2.2 | -20.6 ± 0.8 |
| C=S(=O)(O)COCOCC1CO1 | 65.9 ± 0.8 | 50.5 ± 0.8 |
| C=S(C)(=O)O.O=COCC1CO1 | 89.9 ± 0.8 | 33.2 ± 0.9 |


From C=CCCOCOCC=C

| product | barrier (kcal/mol) | reaction energy (kcal/mol) |
|---|---|---|
| C=CC.C=CCCOC=O | 47.7 ± 0.4 | -13.4 ± 0.4 |
| C=CCCOCC=C.C=O | 64.0 ± 0.4 | 16.2 ± 0.4 |
| C=CCC.C=CCOC=O | 89.3 ± 0.4 | -11.8 ± 0.4 |
| C=CCC1CCCOCO1 | 93.5 ± 0.4 | -20.4 ± 0.4 |
| C=CCOCC(=C)CCO | 97.9 ± 0.4 | -4.0 ± 0.4 |


From BrCOCOCc1ccccc1

| product | barrier (kcal/mol) | reaction energy (kcal/mol) |
|---|---|---|
| C=C1C=CC=CC1.O=COCBr | 58.3 ± 0.8 | 24.6 ± 0.8 |


From COC(=O)COCOCc1ccc(Cl)cc1

| product | barrier (kcal/mol) | reaction energy (kcal/mol) |
|---|---|---|
| COCC(=O)OC.O=Cc1ccc(Cl)cc1 | 81.9 ± 1.1 | 7.9 ± 1.1 |


From COCOCC(C)C

| product | barrier (kcal/mol) | reaction energy (kcal/mol) |
|---|---|---|
| C=O.COCC(C)C | 75.0 ± 0.3 | 14.5 ± 0.3 |
| CC(C)C=O.COC | 76.0 ± 0.3 | 9.4 ± 0.3 |
| CC(C)C.COC=O | 88.6 ± 2.0 | -14.1 ± 0.3 |
| CCC(C)OCOC | 100.5 ± 0.3 | -0.9 ± 0.3 |
| CCC(C)COCO | 107.0 ± 2.0 | -11.7 ± 0.3 |
| CC(C)(C)COCO | 107.3 ± 2.0 | -14.7 ± 0.3 |


From C=C(C)COCOC

| product | barrier (kcal/mol) | reaction energy (kcal/mol) |
|---|---|---|
| C=C(C)C.COC=O | 47.9 ± 0.4 | -13.0 ± 0.3 |
| C=C(C)COC.C=O | 67.0 ± 0.3 | 16.7 ± 0.3 |
| C=C(C)C=O.COC | 78.0 ± 0.3 | 7.7 ± 0.3 |
| C=C1CCOC1.CO | 85.8 ± 0.3 | 6.9 ± 0.3 |
| CCC1(C)COCO1 | 89.8 ± 0.3 | -21.5 ± 0.3 |
| COC1(C)CCOC1 | 99.4 ± 0.4 | -11.9 ± 0.3 |
| C.C=C(C)COC=O | 102.0 ± 2.0 | -16.1 ± 0.3 |


From ClCCOCOCC1CO1

| product | barrier (kcal/mol) | reaction energy (kcal/mol) |
|---|---|---|
| [CH2-]/[O+]=C\COCOCCCl | 59.4 ± 2.1 | 45.7 ± 0.7 |
| O=CCCOCOCCCl | 63.1 ± 2.1 | -20.2 ± 0.7 |
| CC(=O)COCOCCCl | 64.5 ± 2.1 | -25.7 ± 0.7 |


From CC(=O)OCOCOCS(C)=O

| product | barrier (kcal/mol) | reaction energy (kcal/mol) |
|---|---|---|
| CC(=O)OCOCO[CH-][S+](C)O | 52.0 ± 0.8 | 28.5 ± 0.8 |
| [CH2-][S+](O)COCOCOC(C)=O | 52.2 ± 0.8 | 29.9 ± 0.8 |
| CC(=O)[O-].C[S+]1COCOCO1 | 56.4 ± 0.8 | 33.5 ± 0.8 |
| C=O.C=O.CSOCOC(C)=O | 78.2 ± 0.8 | 30.1 ± 0.9 |
| C=C(O)OCOCOCS(C)=O | 78.7 ± 0.8 | 29.8 ± 0.8 |
| C=C=O.CS(=O)COCOCO | 80.1 ± 0.8 | 39.8 ± 0.8 |


From Nc1ccc(COCOCC=O)cc1

| product | barrier (kcal/mol) | reaction energy (kcal/mol) |
|---|---|---|
| COCc1ccc(N)cc1.O=CC=O | 77.0 ± 1.0 | 15.7 ± 1.0 |
| N=C1C=CC(COCOCC=O)=CC1 | 85.1 ± 1.0 | 27.2 ± 1.0 |


From CS(=O)COCOCc1ccco1

| product | barrier (kcal/mol) | reaction energy (kcal/mol) |
|---|---|---|
| [CH2-][S+](O)COCOCc1ccco1 | 52.1 ± 0.9 | 29.8 ± 0.9 |
| C[S+](O)[CH-]OCOCc1ccco1 | 57.0 ± 0.9 | 31.6 ± 0.9 |
| COCc1ccco1.CS(=O)C=O | 79.0 ± 0.9 | 15.6 ± 0.9 |
| O=COCc1ccco1.[CH2-][S+](C)O | 92.6 ± 2.2 | 14.6 ± 0.9 |
| C=C=CC(=O)COCOCS(C)=O | 93.7 ± 0.9 | 30.4 ± 0.9 |